Loss of ethane, calculated barrier and reaction energy (gas phase, no zero-point energy; products apart; closed-shell steps only; from a machine-learned potential)

(barrier, reaction energy; eV)
- CCC1N=C(S)CO1 → CC.Sc1cocn1: 3.23 ± 0.02, +0.44 ± 0.02
- CCC(=O)CC(Cl)CO → CC.O=C1CC(Cl)CO1: 3.44 ± 0.03, +0.04 ± 0.03
- CCCCPCCC → C=PCCCC.CC: 3.85 ± 0.09, +0.97 ± 0.02
- CC[C@H]1CCB[C@@H]1CCO → CC.OCCC1=CCCB1: 3.86 ± 0.03, +0.56 ± 0.03